Computed reactions, easiest found (electronic energies, gas phase; reactants and products apart; machine-learned potential)

reactant: C=C1N[SiH]1C.[SiH3]C/C=C/S
product: CC1=N[SiH]1C.[SiH3]C/C=C/S
barrier: 12.3 ± 0.7 kcal/mol
reaction energy: -7.3 ± 0.7 kcal/mol

reactant: C=C1N[SiH]1C.[SiH3]C/C=C/S
product: C[Si@@H]1N[C@@H]1C[C@@H](C=S)C[SiH3]
barrier: 25.1 ± 0.7 kcal/mol
reaction energy: -25.7 ± 0.7 kcal/mol

reactant: C=C1N[SiH]1C.[SiH3]C/C=C/S
product: C[Si@@H]1N[C@@H]1CS/C=C/C[SiH3]
barrier: 45.1 ± 2.2 kcal/mol
reaction energy: -25.3 ± 0.7 kcal/mol